Computed reactions, easiest found (gas phase, electronic energies; reactants and products apart; closed-shell steps only)

# C[C@](O)(S)[C@@H]1C[C@H]1O

| product | reaction energy (kcal/mol) | barrier (kcal/mol) | kind |
|---|---|---|---|
| CC(=S)[C@@H]1C[C@H]1O.O | 7.4 ± 0.6 | 39.2 ± 0.6 | loss of water |
| CC(=O)[C@@H]1C[C@H]1O.S | 5.2 ± 0.6 | 41.6 ± 0.6 | loss of hydrogen sulfide |
| C[C@@]1(O)CC[C@@H](O)S1 | -28.8 ± 0.6 | 56.8 ± 0.6 |  |
| C=C(S)[C@@H]1C[C@H]1O.O | 15.1 ± 0.6 | 70.5 ± 0.6 | loss of water |
| CC(O)(S)C1C=C1.O | 38.4 ± 0.6 | 83.7 ± 0.6 | loss of water |

# C/N=C(/C)C#CC=O

| product | reaction energy (kcal/mol) | barrier (kcal/mol) | kind |
|---|---|---|---|
| C=NC(C)=C=CC=O | -2.0 ± 0.6 | 41.4 ± 0.6 | [1,5] hydrogen shift |
| CC1=C=C(C=O)CN1 | 6.2 ± 0.6 | 92.0 ± 0.6 |  |

# CC/C(C)=C\C(=O)C#CN=O

| product | reaction energy (kcal/mol) | barrier (kcal/mol) | kind |
|---|---|---|---|
| CC1=CC(=O)[C@H](C#[N+][O-])[C@@H]1C | -54.9 ± 0.8 | 23.7 ± 2.1 |  |
| C/C=C(/C)C1C(=O)/C1=C\N=O | 9.6 ± 0.8 | 46.4 ± 0.8 |  |
| CC1=CC(=C=O)C(N=O)CC1 | -44.2 ± 0.8 | 64.4 ± 0.8 |  |
| CC/C(C)=C1\C(=O)C1=C=NO | 6.2 ± 0.8 | 66.3 ± 2.1 |  |
| C=C(C)/C=C(/C#CN=O)OC | 16.8 ± 0.8 | 74.2 ± 0.8 | [1,5] shift of a group |

# B1C=N1.CCNPN

| product | reaction energy (kcal/mol) | barrier (kcal/mol) | kind |
|---|---|---|---|
| B1CN1.CC/N=P\N | -7.9 ± 0.6 | 20.2 ± 0.6 |  |

# CC1=NOC(C)(O)CC1

| product | reaction energy (kcal/mol) | barrier (kcal/mol) | kind |
|---|---|---|---|
| CC(=O)CC/C(C)=N\O | 4.7 ± 0.6 | 44.9 ± 0.6 |  |
| CC(=O)CC/C(C)=[NH+]\[O-] | 14.9 ± 0.6 | 51.1 ± 0.6 |  |
| CC(=O)CCC(C)N=O | 22.7 ± 0.6 | 53.0 ± 0.6 |  |
| C=C(O)CC/C(C)=N\O | 16.5 ± 0.6 | 64.2 ± 0.6 |  |
| C=C1CCC(C)=NO1.O | 23.2 ± 0.6 | 67.2 ± 0.6 | loss of water |
| C=C(C)N=O.C=C(C)O | 53.1 ± 0.6 | 68.5 ± 0.6 | retro-[4+2] cycloaddition |
| CC/C(C)=N\OC(C)=O | -1.2 ± 0.6 | 85.5 ± 0.6 |  |
| C/N=C1\CCC(C)(O)O1 | -25.8 ± 0.6 | 86.1 ± 0.6 |  |

# C=C(CC)OOC(C)C(=S)Cl

| product | reaction energy (kcal/mol) | barrier (kcal/mol) | kind |
|---|---|---|---|
| CC(=O)C(=S)Cl.CCC(C)=O | -63.2 ± 0.8 | 15.1 ± 0.8 |  |
| C/C=C1/C[C@](S)(Cl)[C@@H](C)OO1 | -16.8 ± 0.8 | 24.1 ± 0.8 |  |